Computed activation energies (gas phase, no zero-point energy; relative to separate molecules; closed-shell steps only)

Reactions of CC1=C[SiH2]C=C1C#CON

| product | barrier (kcal/mol) | kind |
|---|---|---|
| CC1=C(C#CON)C[SiH]=C1 | 40.1 ± 0.7 | [1,5] hydrogen shift |
| CC1=C(C#CON)C=[SiH]C1 | 42.9 ± 0.7 | [1,5] hydrogen shift |
| C=C=C[SiH2]C=C=C=CON | 64.4 ± 0.7 |  |

Reactions of CCB1CCN=NC1=C=O

| product | barrier (kcal/mol) | kind |
|---|---|---|
| CC[BH-]1CC=NN=C1C#[O+] | 37.8 ± 0.7 | hydrogen shift |
| C=C.O=C=C1BCCN=N1 | 45.6 ± 0.7 | loss of ethylene |
| CCB1CN=NC(=C=O)C1 | 58.0 ± 0.7 |  |
| [O+]#CC1=NNCC[B-]12CC2 | 69.5 ± 0.7 |  |
| CCB1CC=NN=C1C=O | 77.7 ± 0.7 | [1,5] hydrogen shift |

Reactions of CC1=NC1(N)O.NCCCNBr

| product | barrier (kcal/mol) | kind |
|---|---|---|
| CC(=N)C(N)=O.NCCCNBr | 8.6 ± 0.8 |  |

Reactions of C[BH2-][NH2+]C(=O)CCC

| product | barrier (kcal/mol) | kind |
|---|---|---|
| CBN.CCCC=O | 21.8 ± 0.6 |  |
| CBNC(=O)CCC.[H][H] | 30.2 ± 0.6 | loss of hydrogen |
| BNC(=O)CCC.C | 36.1 ± 0.6 | loss of methane |
| C[BH2-][NH2+]/C(O)=C/CC | 77.6 ± 0.6 | [1,3] hydrogen shift |

Reactions of COC(OC)SCO

| product | barrier (kcal/mol) | kind |
|---|---|---|
| C=O.COC(S)OC | 55.4 ± 0.6 | loss of formaldehyde |
| COC=S.COCO | 68.6 ± 0.6 |  |
| COC.O=CSCO | 76.5 ± 0.6 |  |
| COC(OC)SC=O.[H][H] | 99.3 ± 0.6 | loss of hydrogen |

Reactions of C=C(F)O[C@H]1SS[C@@H](C)[C@H]1C

| product | barrier (kcal/mol) | kind |
|---|---|---|
| C=C([O-])F.C[C@H]1C=[S+]S[C@H]1C | 49.9 ± 2.1 | dissociation |

Reactions of CCCC#CC#N

| product | barrier (kcal/mol) | kind |
|---|---|---|
| [C-]#[N+]C#CCCC | 66.8 ± 0.5 | [1,2] shift of a group |
| C=C=C(C#N)CC | 80.9 ± 2.1 | [1,3] shift of a group |
| CCC1=C(C#N)C1 | 92.3 ± 2.1 |  |
| CC1C/C1=C\C#N | 98.1 ± 0.5 |  |
| CC1CC1=C=C=N | 102.5 ± 0.5 |  |

Reactions of O=C=C(O)/C(O)=N\P

| product | barrier (kcal/mol) | kind |
|---|---|---|
| O=C/C(O)=C(/O)N=P | 13.7 ± 0.6 | [1,5] hydrogen shift |
| O=C=C(O)C(=O)NP | 30.6 ± 0.6 | [1,3] hydrogen shift |
| O=c1[pH][nH]c(O)c1O | 47.1 ± 0.6 |  |
| O=C=NP.OC#CO | 57.6 ± 0.6 |  |